Isomers by computed energy, eV (gas phase, no zero-point energy; best shapes found; ±0.03 eV)

| isomer | energy |
|---|---|
| CC(C)=NCC(C)C(=N)C#N | 0.00 |
| CC1=CC(=N)[C@@]2(N)[C@@H](C)CN12 | 0.06 |
| C=C(C)N1C[C@H](C)[C@]1(N)C#N | 0.38 |
| C/C1=N\CC(C)C(N)=C=NC1 | 1.68 |

| isomer | energy |
|---|---|
| C=CCC(=O)C(=O)/C=N\C | 0.00 |
| CN=C=C1OCCCC1=O | 0.01 |
| OC1=C(C2=NC2)OCCC1 | 0.36 |
| CN=C=C=C(O)CCC=O | 0.67 |
| C=CCOC(=C=NC)C=O | 1.08 |